Isomers, calculated energies in kcal/mol (gas phase, electronic energies; best shapes found; from a machine-learned potential, ±0.5 kcal/mol)

C=CC(C)C#CP < PC#CC1CCC1 < C1=[PH]=C1C1CCC1
0.0, 3.2, 7.3